Substituent effects on [R]CC(=O)OC with hydrogen fluoride, computed (gas phase, electronic energies; reactants and products apart; closed-shell steps only; lowest routes found; ±0.5 kcal/mol)

R = cyanomethyl: COC(=O)CCC#N.F → CCC#N.COC(=O)F

R,barrier relative to R = H / kcal/mol,reaction energy / kcal/mol
2-hydroxyethyl,0.3,6.8
hydroxy,-0.4,7.8
cyanomethyl,2.0,4.4
methyl,1.9,5.3
H,0.0,3.0
(R = H: 79.5 kcal/mol)